Isomers, calculated energies in kJ/mol (electronic energies, gas phase; best shapes found; ±3 kJ/mol)

| isomer | energy |
|---|---|
| C=C/N=C1/CC1F | 0 |
| CC/N=C1C=C\1F | 55 |
| C/C=N\C1=C(F)C1 | 61 |

| isomer | energy |
|---|---|
| C=C1CC[C@@H]2CO[C@]2(Br)C1 | 0 |
| C=C1C[C@@]2(Br)O[C@@H]1[C@H]2CC | 62 |
| C#C/C=C(/Br)C(CC)CO | 119 |
| C#CC[C@@]1(Br)OC[C@H]1CC | 136 |